Computed reactions, easiest found (electronic energies, gas phase; relative to separate molecules; ±1 kcal/mol)

CC=C=C(C)Cl.S=CC(Br)C1=NON1

| product | barrier (kcal/mol) | reaction energy (kcal/mol) | kind |
|---|---|---|---|
| CC#C[C@@](C)(Cl)[C@H](S)[C@@H](Br)C1=NON1 | 27 | -24 | addition |